Calculated barriers (gas phase, no zero-point energy; relative to separate molecules; closed-shell steps only)

From N=C(N)C(N)=O
→ N=C(N)C(=N)O: barrier 51.0 ± 0.4 kcal/mol
→ N=C1NC1(N)O: barrier 63.3 ± 0.4 kcal/mol
→ N.N#CC(N)=O: barrier 65.3 ± 0.4 kcal/mol


From CB(N)C(CF)/C(C)=C/S
→ C=C(B(C)N)/C(C)=C/S.F: barrier 56.5 ± 0.7 kcal/mol
→ CBN.CC(/C=C/F)=C\S: barrier 64.5 ± 0.7 kcal/mol
→ CB(N)[C@@H](CF)[C@H](C)[C]S: barrier 68.6 ± 0.7 kcal/mol
→ CB1N[C@@H](S)[C@H](C)[C@H]1CF: barrier 85.9 ± 0.7 kcal/mol
→ C/C(=C\S)CCF.CB=N: barrier 86.7 ± 0.7 kcal/mol


From C=C1NCCC1(C)C#N
→ CC1=NCCC1(C)C#N: barrier 65.2 ± 0.6 kcal/mol
→ C=CC(C)(C#N)C(C)=N: barrier 79.5 ± 2.1 kcal/mol
→ C=C=NCCC(C)=C=N: barrier 83.2 ± 0.6 kcal/mol
→ C=CNC(=C)C(C)=C=N: barrier 83.7 ± 0.8 kcal/mol
→ C#CNCCC(C)=C=N: barrier 84.3 ± 0.7 kcal/mol
→ C=C1N[C@@H]2C[C@@]1(C)[C]N2: barrier 85.5 ± 2.1 kcal/mol
→ C=NC(=C)C(C)(C)C#N: barrier 112.3 ± 0.7 kcal/mol


From C=C1CCNN1.CP/C=C(/C)O
→ CC1=[NH+]NCC1.CP/C=C(/C)[O-]: barrier 22.6 ± 0.8 kcal/mol


From CCN(NC)C(C)(C)CBr
→ C=N.CCNC(C)(C)CBr: barrier 69.0 ± 0.7 kcal/mol


From C/C=C1/O[C@@H](C)CS[C@H]1O
→ C/C=C(\C=O)OC(C)CS: barrier 52.9 ± 0.7 kcal/mol
→ C/C=C/SC(O)C(=O)CC: barrier 55.5 ± 0.7 kcal/mol
→ C=CC1=CSCC(C)O1.O: barrier 63.7 ± 0.7 kcal/mol
→ C=CCSC(O)/C(O)=C\C: barrier 67.5 ± 0.7 kcal/mol


From CCPCC(N)F
→ CCPCC=N.F: barrier 42.8 ± 0.5 kcal/mol
→ CCP/C=C/N.F: barrier 43.9 ± 0.5 kcal/mol
→ CCP/C=C\N.F: barrier 44.6 ± 0.5 kcal/mol
→ C=CF.CCPN: barrier 66.3 ± 0.5 kcal/mol
→ CCP/C=C/F.N: barrier 70.0 ± 0.5 kcal/mol
→ CCP/C=C\F.N: barrier 75.8 ± 0.5 kcal/mol
→ CCPC.N=CF: barrier 104.9 ± 0.5 kcal/mol


From C#C/N=C(/C)C1N[SiH2]1
→ CC1=CN[SiH2]C=C=N1: barrier 21.3 ± 0.6 kcal/mol
→ C=C=N/C(C)=C\N=[SiH2]: barrier 40.7 ± 0.6 kcal/mol
→ CC1=C[SiH2]NC=C=N1: barrier 40.9 ± 2.1 kcal/mol
→ C[C-]1[N+]#CC[Si@@H]2N[C@H]12: barrier 44.7 ± 0.6 kcal/mol
→ C=C=N/C(C)=C1/N[SiH2]1: barrier 47.9 ± 0.6 kcal/mol
→ C[C@@H]1N=C=C[Si@H]2N[C@@H]12: barrier 61.0 ± 0.7 kcal/mol